Calculated barriers (gas phase, electronic energies; relative to separate molecules; closed-shell steps only; ±0.6 kcal/mol)

reaction, barrier (kcal/mol)
C#CN(N)CC.ClC1CCS1>>CCN(N)C1=CCCC(Cl)S1,52
C/C(=C1/CO1)C(C)(C)C>>CCC(=O)C(C)=C(C)C,69
C=C(S)C(=O)C(C)O>>C[C@@H](O)[C@]1(O)CC1=S,40
C=C(S)C(=O)C(C)O>>C[C@@H](O)[C@@]1(O)CC1=S,41
C=C(S)C(=O)C(C)O>>CC(S)=C=O.CC=O,58
C=C(S)C(=O)C(C)O>>C[C@@H]1O[C@@](C)(S)C1=O,64
C=C(S)C(=O)C(C)O>>CC(=S)C(=O)C(C)O,66
C=C(S)C(=O)C(C)O>>C=CS.CC=O.[C-]#[O+],67
C=C(S)C(=O)C(C)O>>C=C(S)/C(O)=C(/C)O,73